Calculated start, saddle point and product (gas phase, no zero-point energy; ±3 kJ/mol)

CNN(C)C1=C(N)NCC=C1 → CNN(C)C1=C([NH-])[NH2+]CC=C1 ([1,3] hydrogen shift)

Reactant (Å):
C 1.929 -0.443 -1.770
N 0.650 -1.142 -1.668
N -0.458 -0.322 -1.261
C -0.744 0.780 -2.165
C -0.367 0.050 0.116
C -0.546 -0.902 1.077
N -0.547 -2.257 0.832
N -0.589 -0.567 2.425
C -0.838 0.844 2.712
C -0.029 1.744 1.825
C 0.116 1.352 0.548
H 1.931 0.406 -2.462
H 2.678 -1.160 -2.100
H 2.211 -0.091 -0.780
H 0.390 -1.523 -2.570
H -1.645 1.280 -1.817
H -0.935 0.374 -3.159
H 0.052 1.527 -2.246
H -1.268 -2.772 1.309
H -0.426 -2.486 -0.142
H 0.160 -0.995 2.954
H -1.905 1.023 2.538
H -0.643 1.017 3.768
H 0.401 2.661 2.201
H 0.643 1.974 -0.163

Transition state (Å), 223 kJ/mol above it:
C 2.174 0.003 -2.053
N 1.129 -0.960 -1.722
N -0.125 -0.407 -1.313
C -0.622 0.676 -2.146
C -0.173 -0.136 0.084
C -0.782 -1.040 0.902
N -1.476 -2.175 0.893
N -0.761 -0.798 2.359
C -1.009 0.615 2.696
C -0.003 1.454 1.955
C 0.346 1.070 0.706
H 1.897 0.734 -2.821
H 3.038 -0.555 -2.410
H 2.472 0.539 -1.154
H 0.930 -1.536 -2.530
H -1.653 0.874 -1.859
H -0.606 0.362 -3.190
H -0.059 1.613 -2.060
H -1.504 -1.818 2.225
H -1.580 -2.689 0.033
H 0.153 -1.075 2.714
H -2.027 0.840 2.370
H -0.951 0.739 3.775
H 0.394 2.346 2.414
H 1.021 1.697 0.135

Product (Å), at 140 kJ/mol:
C 2.097 -0.296 -1.840
N 0.880 -1.085 -1.691
N -0.294 -0.335 -1.350
C -0.574 0.787 -2.229
C -0.339 -0.038 0.043
C -0.767 -1.088 0.863
N -1.169 -2.303 0.713
N -0.604 -0.774 2.329
C -1.001 0.625 2.672
C -0.107 1.535 1.911
C 0.132 1.177 0.617
H 2.049 0.485 -2.606
H 2.909 -0.975 -2.094
H 2.333 0.169 -0.883
H 0.667 -1.565 -2.555
H -1.560 1.175 -1.979
H -0.591 0.431 -3.260
H 0.144 1.613 -2.168
H -1.147 -1.497 2.800
H -1.167 -2.526 -0.278
H 0.383 -0.899 2.561
H -2.044 0.698 2.345
H -0.944 0.744 3.751
H 0.244 2.454 2.350
H 0.693 1.856 -0.016

Bond lengths, start to saddle to product (Å; atoms in order): N7–H19 1.01, 1.38, 2.24; N8–H19 2.56, 1.27, 1.02


CCC1=C(C)CC(=C=O)S1 → CCc1sc(=O)ccc1C

Reactant (Å):
C 2.258 1.318 0.546
C 0.874 1.705 0.029
C -0.125 0.605 0.211
C -0.556 -0.302 -0.674
C -0.142 -0.405 -2.106
C -1.615 -1.248 -0.158
C -1.583 -1.077 1.344
C -1.850 -2.011 2.225
O -2.123 -2.829 3.009
S -0.870 0.474 1.815
H 2.654 0.477 -0.020
H 2.952 2.152 0.455
H 2.210 1.025 1.593
H 0.931 1.973 -1.026
H 0.521 2.595 0.556
H 0.295 -1.384 -2.312
H -1.007 -0.296 -2.765
H 0.590 0.353 -2.377
H -1.410 -2.281 -0.443
H -2.588 -0.976 -0.581

Transition state (Å), 242 kJ/mol above it:
C 2.311 0.719 0.536
C 1.022 1.472 0.208
C -0.188 0.592 0.360
C -0.708 -0.183 -0.619
C -0.119 -0.322 -1.993
C -2.005 -0.833 -0.366
C -2.517 -1.073 0.921
C -1.526 -1.065 1.963
O -1.178 -1.925 2.726
S -0.853 0.641 1.994
H 2.456 -0.113 -0.153
H 3.172 1.380 0.462
H 2.269 0.317 1.547
H 1.063 1.871 -0.805
H 0.918 2.326 0.880
H 0.256 -1.335 -2.148
H -0.881 -0.140 -2.753
H 0.704 0.365 -2.166
H -2.065 -2.026 -0.084
H -2.715 -0.800 -1.192

Product (Å), at -108 kJ/mol:
C 2.417 0.882 0.197
C 1.024 1.506 0.272
C -0.057 0.464 0.414
C -0.600 -0.233 -0.614
C -0.197 -0.014 -2.048
C -1.606 -1.235 -0.387
C -2.118 -1.622 0.805
C -1.722 -1.086 2.091
O -2.163 -1.442 3.163
S -0.496 0.209 2.074
H 2.504 0.226 -0.669
H 3.179 1.656 0.120
H 2.618 0.290 1.089
H 0.830 2.109 -0.614
H 0.976 2.184 1.125
H 0.163 -0.947 -2.485
H -1.053 0.314 -2.639
H 0.589 0.727 -2.153
H -2.880 -2.389 0.851
H -1.990 -1.730 -1.272

Bond lengths, start to saddle to product (Å; atoms in order): C6–H19 1.09, 1.23, 2.12; C7–S10 1.77, 2.62, 2.76; C7–H19 2.16, 1.46, 1.08; C8–S10 2.70, 1.83, 1.78


OC(S)OC/C=C/Cl → OC/C=C/Cl.OC=S

Reactant (Å):
O -0.296 -1.958 0.705
C -0.246 -0.661 1.212
S -0.294 -0.609 3.028
O 0.912 0.020 0.825
C 1.000 0.210 -0.592
C -0.001 1.204 -1.086
C -0.941 0.863 -1.960
Cl -2.100 1.983 -2.572
H 0.333 -2.490 1.202
H -1.141 -0.170 0.831
H 1.002 -0.303 3.144
H 0.882 -0.747 -1.103
H 2.013 0.572 -0.753
H 0.051 2.215 -0.703
H -1.048 -0.135 -2.360

Transition state (Å), 146 kJ/mol above it:
O -0.968 -1.426 0.583
C -0.725 -0.431 1.486
S -0.107 -0.932 3.068
O 0.567 0.374 1.081
C 1.094 0.211 -0.259
C 0.309 1.053 -1.202
C -0.493 0.501 -2.107
Cl -1.423 1.427 -3.216
H -0.562 -2.219 0.954
H -1.513 0.312 1.433
H 1.000 -0.137 2.051
H 1.060 -0.840 -0.537
H 2.128 0.539 -0.191
H 0.389 2.128 -1.120
H -0.628 -0.566 -2.204

Product (Å), at 11 kJ/mol:
O -2.795 -1.107 1.082
C -1.571 -0.686 1.364
S -0.505 -1.469 2.305
O 1.039 1.189 1.078
C 1.606 0.509 -0.039
C 0.882 0.932 -1.276
C 0.225 0.066 -2.038
Cl -0.631 0.531 -3.462
H -2.927 -1.952 1.538
H -1.357 0.261 0.878
H 0.909 0.538 1.774
H 1.527 -0.573 0.089
H 2.664 0.765 -0.116
H 0.891 1.984 -1.528
H 0.171 -0.992 -1.830

Changing bonds at start, saddle and product (Å; atoms numbered as listed): C2–O4 1.40, 1.58, 3.23; S3–H11 1.34, 1.70, 2.51; O4–H11 2.34, 1.18, 0.96